Addition: 6 computed examples (electronic energies, gas phase; relative to separate molecules; closed-shell steps only; from a machine-learned potential)

barrier, reaction energy in kcal/mol
FC1CC=N1.O=C=C(Cl)C=S | O=C(/C(Cl)=C/[S-])[N+]1=CCC1F | -2.5 ± 0.8 | -8.4 ± 0.8
N/C=C\O.Nc1ccccc1 | N=C1C=CC=C[C@H]1[C@H](O)CN | 46.5 ± 0.8 | 5.5 ± 0.8
CC(C)(C)/C=C/O.P | CC(C)(C)C(P)CO | 51.0 ± 0.6 | -18.1 ± 0.6
O/C=C/c1ccccc1.O=CO | O=CC(OCO)c1ccccc1 | 61.2 ± 0.5 | 5.9 ± 0.5
NC/C=C/O.O | NCC(O)CO | 62.9 ± 0.4 | -13.7 ± 0.4
CP(C)C.O/C=C/c1ccco1 | CP(C)C[C@H]1C=C[C@H](/C=C/O)O1 | 70.8 ± 0.8 | 2.1 ± 0.9